Calculated reaction energies (gas phase, electronic energies; reactants and products apart; closed-shell steps only; machine-learned potential)

reaction, reaction energy (kJ/mol)
CCC(O)CCl -> CCC(Cl)CO | 0 ± 2
CCC(O)CCl -> CCCC=O.Cl | 40 ± 2
CCC(O)CCl -> CC/C=C/Cl.O | 64 ± 2
CCC(O)CCl -> C/C=C/CCl.O | 59 ± 2
CCC(O)CCl -> C/C=C\CCl.O | 65 ± 2
CCC(O)CCl -> C[C@H]1C[C@H]1O.Cl | 119 ± 2
CCC(O)CCl -> CCC(=O)CCl.[H][H] | 101 ± 2
CCC(O)CCl -> CCC=O.CCl | 65 ± 2
CCC(O)CCl -> CC.O=CCCl | 76 ± 2
CCC(O)N(C)C -> CCC=O.CNC | 59 ± 2
CCC(O)N(C)C -> C/C=C/N(C)C.O | 54 ± 2
CCC(O)N(C)C -> C/C=C\N(C)C.O | 70 ± 2
CCC(O)N(C)C -> C/C=C/O.CNC | 96 ± 2
CCC(O)N(C)C -> CCC(=O)N(C)C.[H][H] | 31 ± 2
CCC(O)N(C)C -> CC.CN(C)C=O | -15 ± 2
CCC(O)N(C)C -> CC/C=N/C.CO | 78 ± 2
CCC(O)N(C)C -> CC/C=N\C.CO | 95 ± 2
C=CCCO -> C=CC.C=O | 80 ± 1
C=CCCO -> C=CC=C.O | 37 ± 1
C=CCCO -> CC1CCO1 | 30 ± 1
C=CCCO -> C1CCOC1 | -32 ± 1
C=CCCO -> OCC1CC1 | 26 ± 1
C=CCCO -> C=C.C=CO | 94 ± 1
C=CCCO -> C=CCC=O.[H][H] | 108 ± 1
C=CCCO -> C1=COCC1.[H][H] | 102 ± 1
C=C=CC#N.C=CC=C -> N#C/C=C1/CC=CCC1 | -254 ± 3
C=C=CBr.C=CC=C -> Br/C=C1/CC=CCC1 | -246 ± 2
C=C=CBr.C=CC=C -> Br/C=C1\CC=CCC1 | -247 ± 2
C=C=CBr.C=CC=C -> C=C1CC=CCC1Br | -253 ± 2
C=C=CBr.C=CC=C -> C#C[C@H](Br)[C@H](C)C=C | -96 ± 2
C=C=CBr.C=CC=C -> C#C[C@H](Br)[C@@H](C)C=C | -95 ± 2
C=C=CBr.C=CC=C -> C=CC(C)CC#CBr | -74 ± 2
C#CCC=C=C.C=CC=C -> C=C=CCC1=CCC=CC1 | -251 ± 2
C#CCC=C=C.C=CC=C -> C#CCC1CC=CCC1=C | -239 ± 2
C#CCC=C=C.C=CC=C -> C#CC[C@H](C#C)[C@H](C)C=C | -87 ± 2
C=C=CC(=O)OC.C=CC=C -> COC(=O)/C=C1/CC=CCC1 | -239 ± 2
C=C=CC=C.C=CC=C -> C=CC1CCC=CC1=C | -235 ± 2
C=C=CC=C.C=CC=C -> C=C=CC1CC=CCC1 | -170 ± 2
C=C=CC=C.C=CC=C -> C=CC#CCC(C)C=C | -93 ± 2